Isomers, calculated energies in kJ/mol (electronic energies, gas phase; best shapes found; ±2 kJ/mol)

isomer,energy
C/C([SiH3])=C(\C=N\S)CC=O,0
C/C([SiH3])=C(\C=N/S)CC=O,13
C[C@@]12OCC[C@]1(/C=N\S)[SiH2]2,53
CC1([SiH3])OCCC1=C=NS,59
C=C([SiH3])C(=C=NS)CCO,82
C=C([SiH3])OCCC#CNS,183

---

isomer,energy
C/C(CCl)=C(\C)CCN=C=O,0
C/C(CCl)=C(\C)C(=O)N1CC1,104
C[C@@H]1[C@H](Cl)[C@@]1(C)C(=O)N1CC1,129

---

isomer,energy
N[C@@H]1CC[C@H](N)S1,0
NC1CCCNS1,41
CCC(N)SC=N,42
N=CCCC(N)S,66
N=CCCC([NH3+])[S-],160

---

isomer,energy
CC(=O)NCOOC(C)=O,0
CC(=O)N1COOC1(C)O,41
CC1=NCOOC(C)(O)O1,89

---

isomer,energy
CC(=O)C#CC#CBr,0
O=CCC#CC#CBr,18
O=CC=C=CC#CBr,19
BrC#CC#CC1CO1,117
BrC#CC1=C=CCO1,188

---

isomer,energy
C[C@@H]1C=NC[C@H]1Br,0
C[C@@H]1C=NC[C@@H]1Br,3
C=C(Br)C(C)C=N,66
C[C@@H]1C=N[C@]1(C)Br,83